Isomers by computed energy, kcal/mol (electronic energies, gas phase; best shapes found; ±0.5 kcal/mol)

C[C@@H]1C=NN[C@@H]1S < CC1C=NNSC1 < C/C(=C/N=N)CS < CC1(CN=N)CS1 < CC1(CS)C=NN1 < C/C(=C/N=[NH2+])C[S-]
0.0, 8.8, 16.3, 17.3, 25.7, 48.5

C1C[C@@H]2O[SiH2]S[C@@H]2C1 < [SiH3]OC1CCCC1=S < [SiH3]OC1CCC=C1S < [O-][SiH2][SH+]C1=CCCC1 < C1C[C-]2[SH+][SiH2]OC2C1
0.0, 38.4, 38.7, 49.1, 70.8

Cl/C=C/CCl < C=CC(Cl)Cl < Cl[C@@H]1C[C@H]1Cl
0.0, 2.2, 8.6

CC1CCCNP1 < CCCC(C)P=N < C=CCC(C)PN < C/C=P\NCCC < C=NPC(C)CC
0.0, 14.5, 15.3, 16.3, 21.2